[1,6] hydrogen shift, calculated barrier and reaction energy (gas phase, electronic energies; closed-shell steps only)

(barrier, reaction energy; eV)
FCC#CN(C#CCl)N=S → FC=C=C=[N+](/[C-]=C/Cl)N=S: 2.12 ± 0.03, 1.53 ± 0.09
C=C(Cl)S/C(C)=C/CO → C/C(Cl)=[S+]\[C-](C)/C=C\O: 2.18 ± 0.03, 1.02 ± 0.03
CC1=NN=C=C(CN)C1 → CC1C=C(CN)[C]N=N1: 2.45 ± 0.03, 0.75 ± 0.03
C/C=C/B(C)C=O → C=C/C=[B-](/C)C=[OH+]: 2.52 ± 0.02, 0.96 ± 0.09
C#CC#CNC#CC → C#C/C=[C-]/[NH+]=C=C=C: 2.53 ± 0.03, 1.58 ± 0.02
C=NC1=C(OC)C1F → C=[O+][C-]1/C(=N\C)C1F: 2.64 ± 0.02, 2.06 ± 0.09